Calculated reaction energies (electronic energies, gas phase; products apart; closed-shell steps only; machine-learned potential, ±0.5 kcal/mol)

**O[C]CC(F)(F)F**

| product | reaction energy (kcal/mol) | kind |
|---|---|---|
| O/C=C\C(F)(F)F | -49 | [1,2] hydrogen shift |
| C=C(F)F.F.[C-]#[O+] | -27 |  |
| C=C=O.FC(F)F | -32 | loss of ketene |
| CC(F)(F)F.[C-]#[O+] | -60 | loss of carbon monoxide |
| F.O[C]C=C(F)F | 28 | loss of hydrogen fluoride |

**C[C]O**

| product | reaction energy (kcal/mol) | kind |
|---|---|---|
| CC=O | -51 | [1,2] hydrogen shift |
| C.[C-]#[O+] | -53 | loss of methane |

**O[C]CB(O)O**

| product | reaction energy (kcal/mol) | kind |
|---|---|---|
| O=CCB(O)O | -53 | [1,2] hydrogen shift |

**COC(=O)C[C]O**

| product | reaction energy (kcal/mol) | kind |
|---|---|---|
| C=C(O)OC.[C-]#[O+] | -26 | loss of carbon monoxide |
| C=C=O.CO.[C-]#[O+] | -10 |  |
| C=C=O.COC=O | -24 | loss of ketene |
| CO/C(O)=C/[C]O | 21 | [1,3] hydrogen shift |

**CC(C)C[C]O**

| product | reaction energy (kcal/mol) | kind |
|---|---|---|
| CC1(C)CC1O | -35 |  |
| CC(C)/C=C\O | -43 | [1,2] hydrogen shift |
| C[C@H]1C[C@@]1(C)O | -36 |  |
| C.C=CC.[C-]#[O+] | -30 |  |
| CC(C)C.[C-]#[O+] | -52 | loss of carbon monoxide |

**CC(=O)NC[C]O**

| product | reaction energy (kcal/mol) | kind |
|---|---|---|
| CNC(C)=O.[C-]#[O+] | -50 | loss of carbon monoxide |
| CC(=O)N/C=C\O | -49 | [1,2] hydrogen shift |
| CC(=O)N1CC1O | -25 |  |
| C=N.CC=O.[C-]#[O+] | -9 |  |
| C/C(O)=N\C[C]O | 9 | [1,3] hydrogen shift |
| C=C(O)NC[C]O | 24 | [1,3] hydrogen shift |

**CC#CC[C]O**

| product | reaction energy (kcal/mol) | kind |
|---|---|---|
| C=C=CC.[C-]#[O+] | -47 | loss of carbon monoxide |

**CC(C)(C)C[C]O**

| product | reaction energy (kcal/mol) | kind |
|---|---|---|
| C=C(C)C.C=CO | -19 |  |
| CC(C)(C)C.[C-]#[O+] | -52 | loss of carbon monoxide |
| C=C=O.CC(C)C | -29 | loss of ketene |